Calculated barriers (electronic energies, gas phase; relative to separate molecules; closed-shell steps only)

C[O:2][C:1]([O-])(/C=C/[SiH3])[NH2:3] → C[OH:2].[O-][C:1](/C=C/[SiH3])=[NH:3] (loss of methanol): broken C1-O2, N3-H4; formed O2-H4; activation energy 22 ± 2 kJ/mol

CO[C:2]([O-])(/[CH:1]=C/[SiH3])[NH2:3] → CO[C:2](=O)[CH:1]([CH-][SiH3])[NH2:3] ([1,2] shift of a group): broken C2-N3; formed C1-N3; activation energy 92 ± 3 kJ/mol

CC[S:1][C:2](C)(C)[SiH3:3] → CC[S:1][SiH2:3][CH:2](C)C (rearrangement): broken S1-C2, Si3-H4; formed S1-Si3, C2-H4; activation energy 250 ± 2 kJ/mol

CC[S:1][C:2](C)([SiH3])[CH3:3] → CC[SH:1].C[C:2]([SiH3])=[CH2:3] (fragmentation): broken S1-C2, C3-H4; formed S1-H4; activation energy 284 ± 2 kJ/mol

CC(C)([SiH3])[S:3][CH2:2][CH3:1] → CC(C)([SiH3])[SH:3].[CH2:1]=[CH2:2] (loss of ethylene): broken C1-H4, C2-S3; formed S3-H4; activation energy 286 ± 3 kJ/mol

C[C:2](C)(SC[CH3:1])[SiH3:3] → C[CH:2](C)SC[CH2:1][SiH3:3] (rearrangement): broken C1-H4, C2-Si3; formed C1-Si3, C2-H4; activation energy 349 ± 2 kJ/mol

CC[S:1][C:2](C)([SiH3])[CH3:3] → CC[S:1][CH2:3][CH:2](C)[SiH3] (rearrangement): broken S1-C2, C3-H4; formed S1-C3, C2-H4; activation energy 365 ± 2 kJ/mol

CC[C@:1]1(N)C(=O)[C@@:2]1(N)Cl → CC/[C:1](N)=C(\[O-])[C:2](=[NH2+])Cl (ring opening): broken C1-C2; activation energy 35 ± 3 kJ/mol

CC[C@:1]1(N)[C:2](=O)[C@@:3]1(N)Cl → CC/[C:1](N)=[C:3](\N)Cl.[O+]#[C-:2] (retro-[2+1] cycloaddition): broken C1-C2, C2-C3; activation energy 120 ± 3 kJ/mol

C[CH2:1][C@@:2]1(N)[C@](N)(Cl)[C:3]1=O → C[CH2:1][C:3](=O)C(N)(Cl)[C:2]N (rearrangement): broken C1-C2, C2-C3; formed C1-C3; activation energy 211 ± 3 kJ/mol

CC(C)(S)[SiH3:3].CN(O)[C:1](C)=[S:2] → CN(O)[CH:1](C)[S:2][SiH2:3]C(C)(C)S (addition): broken Si3-H4; formed C1-H4, S2-Si3; activation energy 156 ± 3 kJ/mol

CC(=S)[N:1](C)[OH:2].CC(C)(S)[SiH3:3] → CC(=S)[NH:1]C.CC(C)(S)[SiH2:3][OH:2] (exchange): broken N1-O2, Si3-H4; formed N1-H4, O2-Si3; activation energy 280 ± 9 kJ/mol

CC(=S)[N:1](C)[OH:2].CC(C)(S)[SiH3:3] → CC(=S)[N:1](C)[SiH2:3]C(C)(C)S.[OH2:2] (exchange): broken N1-O2, Si3-H4; formed N1-Si3, O2-H4; activation energy 321 ± 9 kJ/mol